Calculated reaction energies (gas phase, no zero-point energy; reactants and products apart; closed-shell steps only; machine-learned potential)

reaction, reaction energy (kcal/mol)
O=C=NC#CN1NC1=S >> N=C1SN1C#CN=C=O  -16.7 ± 0.6
COCOCB(O)O >> C=[O+][CH2-].COB(O)O  +42.0 ± 0.6
COCOCB(O)O >> C=O.COCB(O)O  +14.3 ± 0.6
COCOCB(O)O >> C[OH+][B-]1(O)COCO1  +16.9 ± 0.6
COCOCB(O)O >> COCO.OB1CO1  +46.9 ± 0.6
COCOCB(O)O >> COCOC.O=BO  +24.8 ± 0.6
COCOCB(O)O >> COB(O)COCO  +1.8 ± 0.6
COCOCB(O)O >> CCOCOB(O)O  -35.9 ± 0.6
COCOCC(F)F.[SiH4] >> COC.FC(F)CO[SiH3]  -30.3 ± 0.6
COCOCC(F)F.[SiH4] >> C.FC(F)COCO[SiH3]  -41.8 ± 0.6
COCOCC(F)F.[SiH4] >> COCC(F)F.CO[SiH3]  -30.2 ± 0.6
COCOCC(F)F.[SiH4] >> CC(F)F.COCO[SiH3]  -42.5 ± 0.6
COCOCC(F)F.[SiH4] >> COCOC([SiH3])C(F)F.[H][H]  +8.1 ± 0.6
O=NC1=NOC1 >> C=C(N=O)N=O  +5.0 ± 2.0
COCOCC(=O)OC.c1c[nH]cn1 >> COCOCC(O)(OC)n1ccnc1  -0.9 ± 1.0
C#CC(C=C)C=O >> C=CC=C=CC=O  -10.0 ± 0.3
C#CC(C=C)C=O >> O=CC1=CCC=C1  -40.8 ± 0.3
C#CC(C=C)C=O >> C=CC1=C=COC1  +28.4 ± 0.3
C#CC(C=C)C=O >> C=CC1C=C=CO1  +36.1 ± 0.3
C#CC(C=C)C=O >> C#C/C(C=C)=C/O  -0.6 ± 0.3